Calculated barriers (gas phase, electronic energies; relative to separate molecules; machine-learned potential)

# C=C(P)C1=CC1.OCC(S)CS
  C=C(P)C1(C(S)(CO)CS)CC1   barrier 37.5 ± 2.2 kcal/mol
  C=C(P)C1([C@H](S)[C@@H](S)CO)CC1   barrier 45.2 ± 2.2 kcal/mol
  P[C@H](COC[C@H](S)CS)C1=CC1   barrier 53.3 ± 0.8 kcal/mol
# CC(N)C(=C=O)CCN
  C[C@H](N)[C@]1(C=O)C[C@H]1N   barrier 42.6 ± 0.6 kcal/mol
  C[C@H](N)[C@H]1CCNC1=O   barrier 45.9 ± 0.6 kcal/mol
  CC=N.NCCC#CO   barrier 48.1 ± 0.7 kcal/mol
  CC(N)OC#CCCN   barrier 51.5 ± 0.6 kcal/mol
  NCC[C@]1(C=O)C[C@H]1N   barrier 59.5 ± 0.6 kcal/mol
  C=CC(=C=O)C(C)N.N   barrier 61.8 ± 0.6 kcal/mol
  C=N.CC(=C=O)C(C)N   barrier 102.7 ± 0.7 kcal/mol
# CC(C)(N)/C(F)=C/SSN
  CC(C)(N)C(F)(C=S)SN   barrier 36.3 ± 0.7 kcal/mol
  CC(C)(N)C(F)C1SS1=N   barrier 41.1 ± 0.7 kcal/mol
  CC(C)(N)C1(F)CSSN1   barrier 75.7 ± 0.7 kcal/mol
  CC(C)=N.NSS/C=C\F   barrier 81.3 ± 0.7 kcal/mol
  CC(C)(N)/C=C(\F)SSN   barrier 103.8 ± 0.7 kcal/mol
# C=C1OC(=C)N1C
  C=C=NC.C=C=O   barrier 39.2 ± 0.5 kcal/mol
  CN1[C@]23CC[C@@]12O3   barrier 106.3 ± 2.2 kcal/mol